Calculated reaction energies (electronic energies, gas phase; products apart; closed-shell steps only; ±2 kJ/mol)

reaction, reaction energy (kJ/mol)
COC(=O)OCC1CCC1 >> C=C1CCC1.COC(=O)O  67
COC(=O)OCC1CCC1 >> C=C.C=CCOC(=O)OC  99
COC(=O)OCC1CCC1 >> C=CCCCOC(=O)OC  -16
COC(=O)OCC1CCC1 >> C1=CCC1.COC(=O)OC  127
COC(=O)OCC1CCC1 >> CO[C]O.O=CC1CCC1  274
COC(=O)OCC1CCC1 >> C=O.O[C]OCC1CCC1  296
CP(C)COC(=O)OCCCl >> C=CCl.CP(C)COC(=O)O  71
CP(C)COC(=O)OCCCl >> C=COC(=O)OCP(C)C.Cl  81
CP(C)COC(=O)OCCCl >> CC(Cl)OC(=O)OCP(C)C  -8
CP(C)COC(=O)OCCCl >> CP(C)CO[C@]1(O)O[C@@H]1CCl  148
CP(C)COC(=O)OCCCl >> CP(CO)CC(=O)OCCCl  23
COC(=O)OCC#N >> C=C=NOC(=O)OC  248
COC(=O)OCC#N >> C=O.COC(=O)C#N  125
COC(=O)OCC#N >> N#CCOC1(O)CO1  153
COC(=O)OCC#N >> CO[C]O.N#CC=O  293